Easiest reactions found, calculated (gas phase, no zero-point energy; reactants and products apart; closed-shell steps only)

From CC(O)C#CCC[SiH3]

| product | barrier (kJ/mol) | reaction energy (kJ/mol) |
|---|---|---|
| C=C=CC(C)O.C=[SiH2] | 261 ± 3 | 176 ± 2 |
| CC=C=C(O)CC[SiH3] | 281 ± 2 | -9 ± 2 |
| C=CC#CCC[SiH3].O | 292 ± 2 | 48 ± 2 |
| CC=C=C=CC[SiH3].O | 302 ± 2 | 74 ± 2 |
| CC1O/C1=C/CC[SiH3] | 327 ± 2 | 20 ± 2 |
| C#CCC[SiH3].CC=O | 332 ± 2 | 64 ± 2 |

* * *

From CC(C)OC(=N)[SiH3]

| product | barrier (kJ/mol) | reaction energy (kJ/mol) |
|---|---|---|
| CC(C)O[SiH3].[C-]#[NH+] | 157 ± 2 | 22 ± 2 |
| C=CC.NC(=O)[SiH3] | 208 ± 2 | 38 ± 2 |
| CC(C)NC(=O)[SiH3] | 218 ± 2 | -56 ± 2 |
| C=CC.N=C(O)[SiH3] | 273 ± 2 | 77 ± 2 |
| CC(C)O.N=C=[SiH2] | 288 ± 2 | 200 ± 2 |
| CC(C)OC1=N[SiH2]1.[H][H] | 335 ± 2 | 161 ± 2 |

* * *

From C#CN(C)CC.N/C=N/CN

| product | barrier (kJ/mol) | reaction energy (kJ/mol) |
|---|---|---|
| C=C(NC/N=C/N)N(C)CC | 263 ± 3 | -176 ± 3 |

* * *

From C=C=N/N=C/C(C)OC

| product | barrier (kJ/mol) | reaction energy (kJ/mol) |
|---|---|---|
| CC#N.COC(C)C#N | 105 ± 3 | -187 ± 3 |
| C=C=NN/C=C/C.C=O | 240 ± 3 | 76 ± 3 |
| CO[C@@H](C)[C@@H]1C=CN=N1 | 314 ± 3 | -104 ± 3 |
| C=C=NN=C=CC.CO | 324 ± 3 | 127 ± 3 |

* * *

From C=C1CSC1N.C[C@@]12C=C1[C@@H]2F

| product | barrier (kJ/mol) | reaction energy (kJ/mol) |
|---|---|---|
| C[C@]12[C@@H](F)[C@]13C/C(=C\N)CS[C@H]23 | 121 ± 4 | -303 ± 4 |

* * *

From NC1C/C1=C(/C#CF)CCl

| product | barrier (kJ/mol) | reaction energy (kJ/mol) |
|---|---|---|
| NC1=C(C(=C=CF)CCl)C1 | 203 ± 3 | -36 ± 3 |
| C=C(C#CF)C1=CC1N.Cl | 236 ± 3 | 113 ± 3 |

* * *

From CC1=C[C@@H](S[C@H](O)C(C)C)C1

| product | barrier (kJ/mol) | reaction energy (kJ/mol) |
|---|---|---|
| C=C(C)/C=C/SC(O)C(C)C | 144 ± 3 | -45 ± 3 |
| CC(C)C=O.CC1=CC(S)C1 | 204 ± 3 | 59 ± 3 |
| CC(C)=CSC1C=C(C)C1.O | 284 ± 3 | 47 ± 3 |
| CC1=CC(SC=O)C1.CCC | 381 ± 3 | 46 ± 3 |
| C=C=C[C@H](C)S[C@H](O)C(C)C | 435 ± 3 | 32 ± 3 |

* * *

From BC1CC1(O)O.OC1CNO1

| product | barrier (kJ/mol) | reaction energy (kJ/mol) |
|---|---|---|
| C=[NH+][BH2-]C1CC1(O)O.O=CO | 163 ± 9 | -310 ± 3 |